Calculated reactions, lowest barriers found (electronic energies, gas phase; products apart; closed-shell steps only; from a machine-learned potential)

CCC(O)(CCl)C(C)(C)O

| product | barrier (kJ/mol) | reaction energy (kJ/mol) |
|---|---|---|
| C=C(O)CC.CC(C)=O.Cl | 285 ± 3 | 103 ± 3 |
| C=C(C)C(O)(CC)CCl.O | 316 ± 3 | 57 ± 3 |
| CC.CC(C)(O)C(=O)CCl | 374 ± 3 | 52 ± 3 |
| C.CCC(O)(CCl)C(C)=O | 382 ± 3 | 26 ± 3 |
| CC(C)=O.CCC(O)CCl | 383 ± 3 | 44 ± 3 |

CC#Cc1cnc[nH]1

| product | barrier (kJ/mol) | reaction energy (kJ/mol) |
|---|---|---|
| CC#CC1=NCN=C1 | 218 ± 2 | 71 ± 2 |
| CC#CC1C=NC=N1 | 230 ± 2 | 98 ± 2 |
| C=C=C=C1CN=CN1 | 324 ± 2 | 125 ± 2 |
| C=C=C=C=C/N=C\N | 448 ± 2 | 220 ± 3 |

c1ncc(C2CCC2)[nH]1

| product | barrier (kJ/mol) | reaction energy (kJ/mol) |
|---|---|---|
| C1=NCN=C1C1CCC1 | 211 ± 3 | 56 ± 3 |
| C1=NC=NC1C1CCC1 | 215 ± 3 | 68 ± 3 |

C=C(C)C(S)S/C=C/OC

| product | barrier (kJ/mol) | reaction energy (kJ/mol) |
|---|---|---|
| COC(C=S)C/C(C)=C/S | 103 ± 3 | 0 ± 3 |
| COC(C=S)C/C(C)=C\S | 110 ± 3 | -4 ± 3 |
| C=C(C)C=S.COCC=S | 154 ± 3 | 90 ± 3 |
| C=C(C)C=S.CO/C=C/S | 178 ± 3 | 79 ± 3 |
| C=C(C)[C@H]1SC[C@H](OC)S1 | 183 ± 3 | -67 ± 3 |
| C=C(C)[CH-]/[S+]=C/C(S)OC | 245 ± 9 | 128 ± 3 |